Calculated reactions (electronic energies, gas phase; closed-shell steps only)

reaction, barrier (kcal/mol)
CSCC1=NCC1 -> C=NC(=C)CSC | 37.0 ± 0.5
CSCC1=NCC1 -> C=C1CCN1.C=S | 41.4 ± 0.5
CSCC1=NCC1 -> C=C.CSCC#N | 52.9 ± 2.1
CSCC1=NCC1 -> CS/C=C1\CCN1 | 74.4 ± 0.5
C=N/C(NC)=C(/F)SN -> CNC1=NCC1(F)SN | 25.0 ± 0.6
C=N/C(NC)=C(/F)SN -> CN/C(=N/CN)C(F)=S | 26.3 ± 0.6
C=N/C(NC)=C(/F)SN -> C=N/C(=N/C)C(F)=S.N | 56.3 ± 0.7
C=C1OCOC1C#N -> C=O.N#CC1CC1=O | 59.5 ± 0.6
C=C1OCOC1C#N -> C=C(C=C=N)OC=O | 72.5 ± 0.6
C=C1OCOC1C#N -> C=C1OCOC12C=N2 | 74.6 ± 0.6
C=C1OCOC1C#N -> N#C[C@@]12C[C@@H]1OCO2 | 74.8 ± 0.6
C=C1OCOC1C#N -> C=C1O[C@@H]2N[C][C@H]1O2 | 80.1 ± 0.6
C=C1OCOC1C#N -> C=C=C(C#N)OCO | 91.3 ± 0.6